[1,3] hydrogen shift, calculated (electronic energies, gas phase; closed-shell steps only; from a machine-learned potential)

reaction energy in kJ/mol
CC(CCl)C(O)=S → CC(CCl)C(=O)S: -8 ± 2
CC/N=C(/CC)C(N)=S → CC/N=C(/CC)C(=N)S: +50 ± 3
C[SiH]1CCCCC1=O → C[SiH]1CCCC=C1O: +18 ± 2
CC(S)(COCN)NN → CC([S-])(COCN)[NH2+]N: +59 ± 3
C/C=N/O/C=N/C → C=CNO/C=N/C: +50 ± 2
CCC#CC1=NSC(=O)CO1 → CCC#CC1=NSC(O)=CO1: +85 ± 3
NC1=NS/C(=C(/Cl)CO)C1=O → N=C1NS/C(=C(/Cl)CO)C1=O: +68 ± 3
C[BH2-]N(C#[S+])C[N+](=O)[O-] → C[BH2-]N(C#[S+])/C=[N+](\[O-])O: +39 ± 3
C/C(=C(\O)CO)C(Cl)CC[SiH3] → C[C@H](C(=O)CO)[C@H](Cl)CC[SiH3]: -42 ± 3
C=C(/N=C/O)C(C)C → C=C(NC=O)C(C)C: -40 ± 2
C=CC(C)(CC(O)=S)N=O → C=CC(C)(CC(=O)S)N=O: -10 ± 3
COP(=O)([O-])OC[N+](=O)[O-] → COP(=O)([O-])O/C=[N+](\[O-])O: +59 ± 3
C[C@H](C=O)[C@H](C)CN → C/C(=C/O)C(C)CN: +34 ± 2
CC1CC=C(S)N1 → CC1CCC(=S)N1: -85 ± 2
CCC(=S)C1=NC1 → C/C=C(/S)C1=NC1: -3 ± 2
N#CC1=NOCC(C=O)O1 → N#CC1=NOC/C(=C\O)O1: +32 ± 3
CN(C)S/C(O)=C/Cl → CN(C)SC(=O)CCl: -54 ± 2
CC(=C=CO)CBr → C/C(=C\C=O)CBr: -98 ± 2
CN(N)C1C(=O)NC1=O → CN(N)C1C(=O)N=C1O: +84 ± 3
CCCC(=O)/C=C(/C)F → CC/C=C(O)/C=C(/C)F: +36 ± 3
S=NS/N=C1\CN1 → S=NSNC1=NC1: -17 ± 9
C=C=C(S)N(C)C(C)C → C=CC(=S)N(C)C(C)C: -131 ± 3
CC/C(O)=C(/CC)ON → CCC(=O)C(CC)ON: -55 ± 3
C=CNOC(F)C=C → C=CC(F)O/N=C/C: -60 ± 2
C[C@H]1C[C@](C)(C=S)ONC1=O → CC1=C(O)NOC(C)(C=S)C1: +77 ± 3